Calculated reactions, lowest barriers found (gas phase, electronic energies; products apart; closed-shell steps only; ±0.5 kcal/mol)

reaction, barrier, reaction energy (kcal/mol)
O=C(O)[C@@H]1CC[C@@H](O)CC1>>O.O=C(O)C1CC=CCC1  75  +13
O=C(O)[C@@H]1CC[C@@H](O)CC1>>O=C=O.OC1CCCCC1  84  -4
O=C(O)[C@@H]1CC[C@@H](O)CC1>>CCC(CCC=O)C(=O)O  91  +11